Calculated reaction energies (electronic energies, gas phase; reactants and products apart; closed-shell steps only; from a machine-learned potential)

CC(=O)O.CC(=O)OCN=C=S

| product | reaction energy (kcal/mol) |
|---|---|
| CC(=O)OC/N=C(/S)OC(C)=O | 5 ± 1 |
| CC(=O)OC(C)(O)OCN=C=S | 3 ± 1 |
| CC(=O)OCNC(=S)OC(C)=O | -9 ± 1 |
| CC(=O)OC(C)=O.OCN=C=S | 13 ± 1 |
| C=C(O)O/C(S)=N\COC(C)=O | 31 ± 1 |
| CC(=O)O/C=N\C(=S)C(C)(O)O | 12 ± 1 |

* * *

C#CCCN=C=S.c1ccoc1

| product | reaction energy (kcal/mol) |
|---|---|
| S=C=NCCC1=C[C@H]2C=C[C@@H]1O2 | -14 ± 1 |
| S=C=NCC=C=CC1C=COC1 | -6 ± 1 |

* * *

COCC(=O)C#CC(=N)C=N

| product | reaction energy (kcal/mol) |
|---|---|
| COCC(O)=C=C1N=C1C=N | 40 ± 1 |
| CO/C=C(/O)C#CC(=N)C=N | 6 ± 1 |
| COCC(=C=C=C=N)OC=N | 27 ± 1 |

* * *

C=CO.N#CCCN=C=S

| product | reaction energy (kcal/mol) |
|---|---|
| N#CCC/N=C(\S)CC=O | -15 ± 1 |
| C=CO/C(S)=N/CCC#N | -4 ± 1 |
| N#CC/C=N\C(=S)CCO | -8 ± 1 |
| N#CC/C=N/C(=S)CCO | -7 ± 1 |
| C=COS/C=N\CCC#N | 16 ± 1 |
| C=NC(=S)CC(O)CC#N | -9 ± 1 |
| N#CCC(CCO)N=C=S | -23 ± 1 |

* * *

C=CCC(=N)N.CCC(Cl)=C=O

| product | reaction energy (kcal/mol) |
|---|---|
| C=CCC(=[NH2+])N/C([O-])=C(\Cl)CC | -23 ± 1 |

* * *

C=CC1CNC=C=C1C

| product | reaction energy (kcal/mol) |
|---|---|
| CC#CC1CC=CCN1 | -23 ± 1 |
| C=C[C@]12CNC=C1[C@@H]2C | 10 ± 1 |
| C=CC1CN=CC=C1C | -44 ± 1 |
| C=C1[C@H]2CN[C@@H]1C=C2C | -35 ± 1 |

* * *

C#CC#CC=S.O=NC1=C(F)C1

| product | reaction energy (kcal/mol) |
|---|---|
| O=[N+]=C1CC1(F)C=C=C=C=C[S-] | -26 ± 2 |
| FC12C=C(C#CC=S)ON=C1C2 | -71 ± 1 |
| C#CC(=C=C[S-])C1(F)CC1=[N+]=O | -23 ± 2 |
| O=NC1=CC#CC(C=S)=C(F)C1 | -85 ± 2 |
| C#CC1=C(C=S)ON=C2CC21F | -72 ± 1 |
| FC12CC1=NOC=C2C#CC=S | -74 ± 1 |

* * *

SC[C@H](CCl)[C@H]1CN1

| product | reaction energy (kcal/mol) |
|---|---|
| [CH2-]/[NH+]=C\C(CS)CCl | 23 ± 1 |
| C=C(CS)C1CN1.Cl | 18 ± 1 |
| NC/C=C(/CS)CCl | -11 ± 1 |
| C/N=C/C(CS)CCl | -12 ± 1 |
| C=S.ClCCC1CN1 | 26 ± 1 |

* * *

C/C(Br)=C\F.FC1(CBr)CC1

| product | reaction energy (kcal/mol) |
|---|---|
| C[C@](Br)(CC1(F)CC1)[C@@H](F)Br | -27 ± 1 |
| C[C@H](Br)[C@H](F)[C@@H](Br)C1(F)CC1 | -28 ± 1 |

* * *

N#Cc1ccc(CN=C=S)cc1

| product | reaction energy (kcal/mol) |
|---|---|
| N#Cc1ccc(/C=N/C=S)cc1 | 16 ± 1 |
| N#CC1=C[C@H]2[C@@H](C=C1)[C@@H]2N=C=S | 35 ± 1 |
| N#CC1=CC/C(=C\N=C=S)C=C1 | 23 ± 1 |

* * *

C=CCC(CBr)C(=O)CN

| product | reaction energy (kcal/mol) |
|---|---|
| O=C1CNCCCC1CBr | -11 ± 1 |
| C=CC.NCC(=O)/C=C\Br | 27 ± 1 |
| C=CC[C@H](CBr)[C@@]1(O)CN1 | 21 ± 1 |
| CC1CC(CBr)=C(CN)O1 | -6 ± 1 |
| NCC1=C(CBr)CCCO1 | -3 ± 1 |
| C=C/C=C/CBr.NCC=O | 25 ± 1 |

* * *

[BH3-]C(C#[O+])C[N+](=O)[O-]

| product | reaction energy (kcal/mol) |
|---|---|
| BC(C=O)C[N+](=O)[O-] | -18 ± 1 |
| BC(C)C(=O)ON=O | -31 ± 1 |